Isomers by computed energy, kcal/mol (gas phase, electronic energies; best shapes found; machine-learned potential, ±0.3 kcal/mol)

| isomer | energy |
|---|---|
| CC1CC(=O)CO1 | 0.0 |
| C=C(O)CCC=O | 8.1 |
| C=C1COC(C)O1 | 12.8 |
| C=COCC(=C)O | 27.9 |